Isomers, calculated energies in kcal/mol (gas phase, no zero-point energy; best shapes found; ±0.6 kcal/mol)

C[C@@H]1CC[C@H](F)[C@]1(C)N  0
C[C@@H]1[C@@H](F)[C@@H](C)[C@@]1(C)N  17
C=C[C@](C)(N)[C@H](C)CF  21
C[C@H]1N[C@]1(C)[C@H](C)CF  27
C=[C-][C@](C)([NH3+])[C@H](C)CF  86